Loss of hydrogen fluoride: 19 computed examples (gas phase, no zero-point energy; products apart, ions in contact; closed-shell steps only)

(reaction energy, barrier; kcal/mol)
[NH2+]=CCCF → C=CC=[NH2+].F: 2.1 ± 0.3, 54.9 ± 0.4
CC(C)(O)C(C)([OH2+])C(F)(F)F → CC(C)(O)C(C)(O)[C+](F)F.F: 27.8 ± 0.8, 28.5 ± 0.8
C[C@H](F)[C@@]1(C)NOCC[SiH2]1 → C=CC1(C)NOCC[SiH2]1.F: 17.1 ± 0.7, 54.5 ± 0.7
CC(C)(O)C(C)([OH2+])F → CC(=[OH+])C(C)(C)O.F: -10.5 ± 0.6, 31.5 ± 0.6
FC(F)=CCl → F.FC#CCl: 49.6 ± 0.4, 94.9 ± 0.3
C[C@H]1N[C@@](F)(S)CO1 → CC1NC(S)=CO1.F: 15.1 ± 0.6, 42.4 ± 0.6
C[C@H]1N[C@@](F)(S)CO1 → CC1NC(=S)CO1.F: -2.9 ± 0.6, 28.1 ± 0.6
CC(O)P(F)NO → CC(O)/P=N/O.F: 40.8 ± 0.5, 58.5 ± 0.5
C=C[C@@H]1[C@@](O)(F)[C@@]1(O)SC → C=C[C@@H]1C(=O)[C@@]1(O)SC.F: 19.4 ± 0.7, 53.6 ± 0.7
[NH2+]=CCC(F)F → F.N=CC[CH+]F: 61.7 ± 0.4, 74.4 ± 0.4
C=NCC(F)(P)NC → C=NC/C(P)=N\C.F: 15.3 ± 0.6, 41.4 ± 0.6
CC(=[NH2+])C(F)F → C=C(N)[CH+]F.F: 38.3 ± 0.5, 64.5 ± 0.4
FC1=NC(F)CN=C1 → F.Fc1cnccn1: -12.8 ± 0.6, 49.3 ± 0.6
C[C@H](Br)[C@@](C)(O)F → CC(=O)C(C)Br.F: 11.0 ± 0.5, 43.3 ± 0.5
C#CC/C(=C(/C)F)C(C)N → C#CCC(=C=C)C(C)N.F: 26.5 ± 0.7, 72.3 ± 0.7
[NH2+]=C(CF)Cc1ccccc1 → F.c1ccc(CC2=[NH+]C2)cc1: 43.2 ± 0.8, 88.0 ± 0.8
CC(=[NH2+])OC(F)(F)F → CC(=N)[O+]=C(F)F.F: 46.8 ± 0.6, 47.9 ± 0.6
[NH2+]=CCF → C=C=[NH2+].F: 21.9 ± 0.3, 76.1 ± 0.3
[NH2+]=CCC(F)F → F.[NH2+]=C/C=C/F: 5.1 ± 0.4, 57.7 ± 0.5